Loss of ethylene, calculated (electronic energies, gas phase; products apart; closed-shell steps only)

barrier, reaction energy in kcal/mol
CCOC(=S)C1C(=O)OC1=O | C=C.O=C(S)C1C(=O)OC1=O | 45.9 ± 0.8 | 19.8 ± 0.8
CCP(C#CO)CC | C=C.CCP=C=CO | 46.8 ± 0.6 | 22.0 ± 0.6
C=C(/C=C\C)OCC | C/C=C\C(C)=O.C=C | 48.9 ± 0.3 | 7.6 ± 0.3
CCO/C=C(/N)F | C=C.NC(F)C=O | 49.7 ± 0.5 | 5.3 ± 0.5
CCC(C)/C=C/Cl | C/C=C/CCl.C=C | 60.8 ± 0.5 | 25.6 ± 0.5
CCC(C)/C=C/Cl | C/C=C\CCl.C=C | 62.3 ± 0.5 | 27.0 ± 0.5
BC(CC)C(C)(C)F | BCC(C)(C)F.C=C | 63.0 ± 0.6 | 22.8 ± 0.6
CC/C(F)=C/C(F)CC | C=C.CCC(F)/C=C/F | 66.7 ± 0.6 | 31.5 ± 0.6
CC[C@@H]1NC[SiH2]C[C@H]1C | C=C.CC1[CH-][NH2+]C[SiH2]C1 | 89.1 ± 0.6 | 86.0 ± 0.6
C=CO/C=N/CF | C=C.O=C=NCF | 90.7 ± 0.5 | -2.9 ± 0.5
CCCC1CCCN=C1F | C=C.C=CCCC/N=C/F | 102.7 ± 2.1 | 52.3 ± 0.7
CCC[C@@H](C)[C@H](S)C(C)C | C=C.CC(C)C(S)C(C)C | 116.4 ± 0.7 | 23.1 ± 0.7